Calculated reactions, lowest barriers found (electronic energies, gas phase; products apart; machine-learned potential)

reaction, barrier, reaction energy (kcal/mol)
N=C=CP1NOC1(N)CBr>>N#C[CH-]P1NOC1([NH3+])CBr,24.1 ± 0.7,7.2 ± 0.7
N=C=CP1NOC1(N)CBr>>N=C=CP=N.NC(=O)CBr,28.4 ± 0.7,-43.9 ± 0.7
N=C=CP1NOC1(N)CBr>>N=C=CP(NO)C(=N)CBr,39.5 ± 2.2,-7.9 ± 0.7
N=C=CP1NOC1(N)CBr>>C=C=N.N=PNC(=O)CBr,59.6 ± 0.7,-47.2 ± 0.7
N=C=CP1NOC1(N)CBr>>N=C/C=P/NOC(=N)CBr,61.0 ± 0.8,-10.8 ± 0.7